Lowest calculated barriers found (electronic energies, gas phase; relative to separate molecules; products apart, ions in contact; closed-shell steps only)

reactant: CCCC(C)=C=C=C(C)O
product: CCCC(C)=C=CC(C)=O
barrier: 187 ± 2 kJ/mol
reaction energy: -85 ± 2 kJ/mol

reactant: CCCC(C)=C=C=C(C)O
product: C=C=C=C=C(C)CCC.O
barrier: 352 ± 2 kJ/mol
reaction energy: 110 ± 2 kJ/mol

reactant: CCCC(C)=C=C=C(C)O
product: C.CCCC(C)=C=C=C=O
barrier: 388 ± 2 kJ/mol
reaction energy: 59 ± 2 kJ/mol

reactant: CCC(=S)CC(C)(CC)NS
product: CC[C@@]1(C)C[C@](S)(CC)SN1
barrier: 99 ± 3 kJ/mol
reaction energy: -72 ± 3 kJ/mol

reactant: CCC(=S)CC(C)(CC)NS
product: CC/C(S)=C/C(C)(CC)NS
barrier: 267 ± 3 kJ/mol
reaction energy: 17 ± 3 kJ/mol

reactant: CCC(=S)CC(C)(CC)NS
product: CC.CCC(=S)/C=C(\C)NS
barrier: 384 ± 3 kJ/mol
reaction energy: 53 ± 3 kJ/mol

reactant: CCC(=S)CC(C)(CC)NS
product: C.CCC(=S)C/C(CC)=N/S
barrier: 441 ± 3 kJ/mol
reaction energy: 38 ± 3 kJ/mol

reactant: NOC1(CO)CC(=O)O1
product: C=C(CO)ON.O=C=O
barrier: 106 ± 3 kJ/mol
reaction energy: -20 ± 3 kJ/mol

reactant: NOC1(CO)CC(=O)O1
product: C=C=O.NOC(=O)CO
barrier: 212 ± 3 kJ/mol
reaction energy: 71 ± 3 kJ/mol

reactant: CC1=C(ON=S)NC(O)O1
product: CC1=C([O-])NC(O)O1.N#[S+]
barrier: 10 ± 3 kJ/mol
reaction energy: -71 ± 9 kJ/mol

reactant: CC1=C(ON=S)NC(O)O1
product: C/C(O)=C(/NC=O)ON=S
barrier: 97 ± 3 kJ/mol
reaction energy: -58 ± 3 kJ/mol

reactant: C=C(OC)[SiH2][Si@@H]1[C@H](N)[C@]1(N)S
product: C=C(OC)[SiH2][Si@@H]1[C@H](N)[C@]1([NH3+])[S-]
barrier: 137 ± 3 kJ/mol
reaction energy: 83 ± 3 kJ/mol

reactant: C=C(OC)[SiH2][Si@@H]1[C@H](N)[C@]1(N)S
product: C=C(OC)[SiH2][SiH](S)/C(N)=C/N
barrier: 139 ± 3 kJ/mol
reaction energy: -190 ± 3 kJ/mol

reactant: C=C(OC)[SiH2][Si@@H]1[C@H](N)[C@]1(N)S
product: C/[O+]=C(\C)[SiH2][SiH-]C(N)(S)C=N
barrier: 183 ± 3 kJ/mol
reaction energy: 92 ± 3 kJ/mol

reactant: C[C@@]1([SiH2]F)OC[C@@]1(O)Br
product: Br.CC1([SiH2]F)OCC1=O
barrier: 134 ± 3 kJ/mol
reaction energy: 35 ± 3 kJ/mol

reactant: C[C@@]1([SiH2]F)OC[C@@]1(O)Br
product: C=C([SiH2]F)C(O)(Br)CO
barrier: 215 ± 3 kJ/mol
reaction energy: -63 ± 3 kJ/mol

reactant: C[C@@]1([SiH2]F)OC[C@@]1(O)Br
product: COC(C)([SiH2]F)C(=O)Br
barrier: 335 ± 3 kJ/mol
reaction energy: -56 ± 3 kJ/mol

reactant: CC(S)/C=C1/CN1
product: C=C(N)[C@@H]1S[C@H]1C
barrier: 169 ± 2 kJ/mol
reaction energy: -137 ± 2 kJ/mol

reactant: CC(S)/C=C1/CN1
product: C/C=C\C1=NC1.S
barrier: 169 ± 2 kJ/mol
reaction energy: 52 ± 2 kJ/mol

reactant: CC(S)/C=C1/CN1
product: CN=C=CC(C)S
barrier: 229 ± 2 kJ/mol
reaction energy: -57 ± 2 kJ/mol

reactant: CC(S)/C=C1/CN1
product: CC1=CC(C)[SH]=N1
barrier: 230 ± 2 kJ/mol
reaction energy: -8 ± 2 kJ/mol

reactant: CC(S)/C=C1/CN1
product: C[C@@H]1S[C@H]1[C@@H]1CN1
barrier: 254 ± 9 kJ/mol
reaction energy: -57 ± 2 kJ/mol

reactant: CC(S)/C=C1/CN1
product: C[C@@H](S)[C@H]1[C@@H]2CN12
barrier: 286 ± 2 kJ/mol
reaction energy: 19 ± 2 kJ/mol

reactant: CC(S)/C=C1/CN1
product: C[C@@H](S)[C@@H]1[C@H]2CN12
barrier: 287 ± 2 kJ/mol
reaction energy: 18 ± 2 kJ/mol

reactant: CC(S)/C=C1/CN1
product: C.S/C=C/C1=NC1
barrier: 300 ± 2 kJ/mol
reaction energy: 50 ± 2 kJ/mol

reactant: C=CC=C=C(C)C=C
product: C=C/C=C1/CC=C1C
barrier: 159 ± 1 kJ/mol
reaction energy: -21 ± 1 kJ/mol

reactant: C=CC=C=C(C)C=C
product: C=C/C(C)=C1\C=CC1
barrier: 166 ± 1 kJ/mol
reaction energy: -14 ± 1 kJ/mol

reactant: C=CC=C=C(C)C=C
product: CC1=C2C=CCCC12
barrier: 200 ± 2 kJ/mol
reaction energy: 39 ± 1 kJ/mol

reactant: C=CC=C=C(C)C=C
product: C=C=C(C)C1=CC1C
barrier: 290 ± 2 kJ/mol
reaction energy: 133 ± 1 kJ/mol

reactant: C=CC=C=C(C)C=C
product: C=C=CC1=C(C)C1C
barrier: 316 ± 2 kJ/mol
reaction energy: 124 ± 1 kJ/mol

reactant: C=CC=C=C(C)C=C
product: C=CC#C/C=C\CC
barrier: 344 ± 1 kJ/mol
reaction energy: 5 ± 1 kJ/mol

reactant: C=CC12C=C1C2.O[C@@H](P)[C@@H]1CN1
product: C=CC1=C[C@@H](N2C[C@H]2[C@@H](O)P)C1
barrier: 67 ± 4 kJ/mol
reaction energy: -294 ± 4 kJ/mol

reactant: CC(=S)[C@@H]1CCN[C@@H]1N
product: CC(=S)C(C=N)CCN
barrier: 212 ± 3 kJ/mol
reaction energy: 41 ± 3 kJ/mol

reactant: CC(=S)[C@@H]1CCN[C@@H]1N
product: CC(=S)C1C=NCC1.N
barrier: 226 ± 3 kJ/mol
reaction energy: 39 ± 3 kJ/mol

reactant: CC(=S)[C@@H]1CCN[C@@H]1N
product: C/C(S)=C1\CCNC1N
barrier: 244 ± 3 kJ/mol
reaction energy: -2 ± 3 kJ/mol

reactant: CC(=S)[C@@H]1CCN[C@@H]1N
product: C[C@]1(S)[C@@H]2[C@H]1CN[C@@H]2N
barrier: 325 ± 3 kJ/mol
reaction energy: 39 ± 3 kJ/mol

reactant: CC(=S)[C@@H]1CCN[C@@H]1N
product: C.S=C1N[C@H]2NCC[C@@H]12
barrier: 394 ± 3 kJ/mol
reaction energy: 47 ± 3 kJ/mol

reactant: C[C@@H](N)[C@@H](C)O
product: C=CC(C)O.N
barrier: 302 ± 2 kJ/mol
reaction energy: 83 ± 2 kJ/mol

reactant: C[C@@H](N)[C@@H](C)O
product: C[C-](O)C(C)[NH3+]
barrier: 314 ± 2 kJ/mol
reaction energy: 302 ± 2 kJ/mol

reactant: C[C@@H](N)[C@@H](C)O
product: C=CC(C)N.O
barrier: 314 ± 2 kJ/mol
reaction energy: 75 ± 2 kJ/mol

reactant: C[C@@H](N)[C@@H](C)O
product: C/C=C(\C)N.O
barrier: 322 ± 2 kJ/mol
reaction energy: 50 ± 2 kJ/mol

reactant: C[C@@H](N)[C@@H](C)O
product: C.CC(N)C=O
barrier: 382 ± 2 kJ/mol
reaction energy: 59 ± 2 kJ/mol

reactant: C[C@@H](N)[C@@H](C)O
product: CC=O.CCN
barrier: 418 ± 2 kJ/mol
reaction energy: 78 ± 2 kJ/mol

reactant: N[C@@H]1O[C@H]1F
product: NC(F)C=O
barrier: 94 ± 1 kJ/mol
reaction energy: -68 ± 1 kJ/mol

reactant: N[C@@H]1O[C@H]1F
product: N=CC(O)F
barrier: 98 ± 2 kJ/mol
reaction energy: -62 ± 1 kJ/mol

reactant: N[C@@H]1O[C@H]1F
product: N=CC(=O)F.[H][H]
barrier: 201 ± 2 kJ/mol
reaction energy: 18 ± 1 kJ/mol